[R]C#N with nitronium (substitution at oxygen): computed barriers against R (electronic energies, gas phase; relative to the pair in contact; products in contact; lowest routes found; ±0.02 eV)

R = 2-hydroxyethyl: N#CCCO.O=[N+]=O → N#[O+].[O-][N+]#CCCO

| R | barrier relative to R = H (eV) | reaction energy (eV) |
|---|---|---|
| isopropenyl | -0.65 | 0.33 |
| 2-hydroxyethyl | -0.52 | 0.39 |
| methoxymethyl | -0.39 | 0.44 |
| methyl | -0.39 | 0.47 |
| trifluoromethoxy | -0.28 | 0.80 |
| chloromethyl | -0.26 | 0.50 |
| methylsulfonyl | -0.24 | 0.40 |
| cyanomethyl | -0.12 | 0.56 |
| formyl | -0.08 | 0.48 |
| H | 0.00 | 0.58 |
(R = H: 2.22 eV)